Isomers by computed energy, kJ/mol (electronic energies, gas phase; best shapes found; from a machine-learned potential, ±2 kJ/mol)

CP1NC(N)=C(Br)S1 < CP(N)C(=N)C(=S)Br < CP(N)SC(Br)=C=N
0, 102, 106